Substituent effects on [R]C1CC1C=C, calculated (gas phase, electronic energies; closed-shell steps only; lowest routes found)

R = phenyl: C=C[C@@H]1C[C@@H]1c1ccccc1 → C=CCC(=C)c1ccccc1

barrier, reaction energy (kcal/mol)
- hydroxymethyl  62 ± 2  -7 ± 1
- cyclobutyl  63 ± 2  -6 ± 1
- phenyl  63 ± 2  -6 ± 1
- cyano  66 ± 2  -5 ± 1
- dimethylamino  67 ± 2  -8 ± 1